Easiest calculated reactions found for COC(=O)/C=C/CN, by partner (gas phase, electronic energies; relative to separate molecules; machine-learned potential, ±3 kJ/mol)

nitrone: COC(=O)[C@@H]1CN(C)O[C@H]1CN, barrier 32 kJ/mol, ΔE -131 kJ/mol
hydrogen bromide: CO/C(O)=C/C(Br)CN, barrier 45 kJ/mol, ΔE +20 kJ/mol
formonitrile oxide: COC(=O)[C@@H]1C=NO[C@H]1CN, barrier 49 kJ/mol, ΔE -191 kJ/mol
formic acid: COC(O)(/C=C/CN)OC=O, barrier 60 kJ/mol, ΔE +32 kJ/mol
cyclopentadiene: COC(=O)[C@@H]1[C@@H](CN)[C@H]2C=C[C@@H]1C2, barrier 61 kJ/mol, ΔE -115 kJ/mol
hydroxyborane: COC(=O)CC(BO)CN, barrier 81 kJ/mol, ΔE -150 kJ/mol
phosphine: COC(=O)CC(P)CN, barrier 178 kJ/mol, ΔE -93 kJ/mol
methylamine: CNC(CCN)C(=O)OC, barrier 196 kJ/mol, ΔE -74 kJ/mol
water: COC(=O)CC(O)CN, barrier 201 kJ/mol, ΔE -60 kJ/mol